Lowest calculated barriers found (electronic energies, gas phase; products apart; closed-shell steps only; from a machine-learned potential)

# O/N=C/CCF

| product | barrier (kcal/mol) | reaction energy (kcal/mol) |
|---|---|---|
| N#CCCF.O | 61.1 ± 0.4 | -31.1 ± 0.4 |
| C=C/C=N/O.F | 62.0 ± 0.4 | 9.3 ± 0.4 |
| ON/C=C/CF | 69.2 ± 0.4 | 12.7 ± 0.4 |
| O=NCCCF | 76.9 ± 0.4 | 15.9 ± 0.4 |

# C/C([SiH3])=N/O

| product | barrier (kcal/mol) | reaction energy (kcal/mol) |
|---|---|---|
| CC#N.O[SiH3] | 26.9 ± 0.3 | -53.1 ± 0.4 |
| CC([SiH3])N=O | 69.6 ± 0.3 | 16.3 ± 0.3 |

# C/C(=N/O)c1cccs1

| product | barrier (kcal/mol) | reaction energy (kcal/mol) |
|---|---|---|
| C/C(N=O)=C1/CC=CS1 | 43.9 ± 0.6 | 30.1 ± 0.6 |
| C/C(=N/[O-])C1C=CC=[S+]1 | 52.1 ± 0.7 | 51.1 ± 2.1 |
| C=C=CC(=S)/C(C)=N\O | 111.1 ± 0.6 | 49.6 ± 0.6 |

# CC(C)(C)/C(COc1ccccc1)=N/O

| product | barrier (kcal/mol) | reaction energy (kcal/mol) |
|---|---|---|
| C=C(C)C.O/N=C/COc1ccccc1 | 79.8 ± 2.3 | 25.7 ± 1.1 |

# NCC(=O)SC(=O)CO

| product | barrier (kcal/mol) | reaction energy (kcal/mol) |
|---|---|---|
| NCC(=O)OC(=S)CO | 18.9 ± 0.6 | 5.5 ± 0.6 |
| NC=C=O.OCC(O)=S | 39.2 ± 0.6 | 36.5 ± 0.6 |
| C=O.NCC(=O)S.[C-]#[O+] | 45.8 ± 0.6 | 23.5 ± 0.7 |
| NCC(=O)S/C(O)=C\O | 74.4 ± 0.6 | 9.1 ± 0.6 |

# N#CC(=O)O/C(N)=C/N

| product | barrier (kcal/mol) | reaction energy (kcal/mol) |
|---|---|---|
| N=C1OC(=O)C(=N)C1N | 64.8 ± 0.6 | -16.2 ± 0.6 |